Computed reactant, transition state and product (gas phase, no zero-point energy; from a machine-learned potential, ±6 kJ/mol)

NC1(C=C=C=O)CC1 → NC1=CC(=C=O)CC1 ([1,3] shift of a group)

15
reactant, positions in Å
N 1.28 -1.45 0.65
C 0.45 -0.45 0.04
C -0.56 0.24 0.87
C -1.36 1.21 0.43
C -2.31 1.99 0.86
O -3.17 2.76 1.04
C 1.10 0.36 -1.06
C 0.10 -0.68 -1.42
H 0.73 -2.22 1.01
H 1.82 -1.07 1.41
H -0.61 -0.10 1.90
H 0.80 1.39 -1.13
H 2.14 0.14 -1.24
H 0.46 -1.61 -1.83
H -0.88 -0.35 -1.73

15
transition state, 140 kJ/mol above the reactant
N 1.68 -1.01 1.08
C 0.69 -0.31 0.45
C -0.52 -0.08 1.07
C -1.60 0.48 0.42
C -2.80 0.92 0.56
O -3.91 1.33 0.50
C 1.01 0.22 -0.92
C -0.14 0.09 -1.85
H 1.56 -1.29 2.03
H 2.63 -0.92 0.75
H -0.58 -0.30 2.13
H 1.31 1.26 -0.82
H 1.88 -0.33 -1.30
H -0.61 -0.86 -1.99
H -0.57 0.96 -2.32

15
product, -161 kJ/mol relative to the reactant
N 1.88 -0.90 1.21
C 0.77 -0.37 0.56
C -0.48 -0.24 1.03
C -1.35 0.29 -0.03
C -2.59 0.69 0.08
O -3.70 1.04 0.17
C 0.91 0.11 -0.86
C -0.55 0.30 -1.33
H 1.80 -0.94 2.21
H 2.76 -0.49 0.93
H -0.82 -0.47 2.02
H 1.46 1.06 -0.88
H 1.45 -0.60 -1.47
H -0.85 -0.55 -1.96
H -0.69 1.21 -1.91

Changing bonds at start, saddle and product (Å; atoms numbered as listed): C2–C8 1.52, 2.48, 2.41; C4–C8 3.02, 2.73, 1.52